Lowest calculated barriers found (gas phase, electronic energies; relative to separate molecules; products apart, ions in contact; closed-shell steps only; machine-learned potential)

**C=C(C(C)=O)C(C)(Br)NC**

| product | barrier (kcal/mol) | reaction energy (kcal/mol) | kind |
|---|---|---|---|
| C=C(C(C)=O)/C(C)=[NH+]/C.[Br-] | 19 ± 1 | +8 ± 1 | dissociation |
| Br.C=C(NC)C(=C)C(C)=O | 23 ± 1 | +21 ± 1 | loss of hydrogen bromide |
| CC(=O)/C(C)=C(\C)NCBr | 49 ± 1 | -3 ± 1 |  |


**C#CCCNC(C)=O**

| product | barrier (kcal/mol) | reaction energy (kcal/mol) | kind |
|---|---|---|---|
| C#CC=C.CC(=N)O | 57 ± 1 | +30 ± 1 |  |
| C=C=C.C=NC(C)=O | 58 ± 1 | +34 ± 1 |  |
| C=C=CC(C)=O.C=N | 64 ± 1 | +34 ± 1 |  |
| C#CCCNC(=C)O | 68 ± 1 | +25 ± 1 | [1,3] hydrogen shift |
| C.C#CCCN=C=O | 88 ± 1 | +17 ± 1 | loss of methane |


**S=COCCl**

| product | barrier (kcal/mol) | reaction energy (kcal/mol) | kind |
|---|---|---|---|
| O=CSCCl | 49 ± 1 | -10 ± 1 | [1,3] shift of a group |
| C=O.S=CCl | 55 ± 1 | +23 ± 1 | loss of formaldehyde |
| O=CCl.[CH]S | 79 ± 1 | +62 ± 1 |  |


**C=C(N)CN=O.N/N=C(/O)S**

| product | barrier (kcal/mol) | reaction energy (kcal/mol) | kind |
|---|---|---|---|
| C/C(N)=C/N=O.NNC(=O)S | 14 ± 1 | -27 ± 1 |  |
| C=C(N)CN(O)S/C(O)=N\N | 41 ± 2 | -13 ± 1 | addition |
| N/N=C(/O)SCC(N)CN=O | 55 ± 1 | -16 ± 1 | addition |